Computed reactions, easiest found (electronic energies, gas phase; products apart; closed-shell steps only; machine-learned potential)

**C/N=N\C(C)(N=O)B1C=N1**

| product | reaction energy (eV) | barrier (eV) | kind |
|---|---|---|---|
| C=C(/N=N\C)B1C=N1.N=O | 0.98 ± 0.03 | 1.66 ± 0.03 |  |
| B1C=N1.C=N/N=C(/C)N=O | 0.68 ± 0.09 | 2.29 ± 0.04 |  |

**C=N[C@H](C)[C@@](C)(C=O)[C@@H](C)F**

| product | reaction energy (eV) | barrier (eV) | kind |
|---|---|---|---|
| C=N[C@H](C)O/C=C(/C)[C@@H](C)F | 0.46 ± 0.03 | 2.72 ± 0.09 | [1,3] shift of a group |
| C/C(F)=C(\C)C=O.C/C=N\C | 0.74 ± 0.03 | 2.74 ± 0.03 |  |
| C=NC(C)/C(C)=C(\C)F.C=O | 1.19 ± 0.03 | 2.99 ± 0.03 | loss of formaldehyde |

**COCC(O)OC**

| product | reaction energy (eV) | barrier (eV) | kind |
|---|---|---|---|
| CO.COCC=O | 0.74 ± 0.01 | 2.01 ± 0.01 | loss of methanol |
| CO.CO/C=C\O | 0.92 ± 0.01 | 3.10 ± 0.01 | loss of methanol |
| CO/C=C/OC.O | 0.88 ± 0.01 | 3.12 ± 0.01 | loss of water |
| COCC(=O)OC.[H][H] | 0.47 ± 0.01 | 3.60 ± 0.01 | loss of hydrogen |